Loss of formaldehyde: 6 computed examples (electronic energies, gas phase; products apart; closed-shell steps only; machine-learned potential, ±0.03 eV)

barrier, reaction energy in eV
C=N[C@H]1OCN[C@H]1CN>>C=O.NCC1C=NCN1  2.19  +0.64
OCOC(=S)/N=C1/CN1>>C=O.O=C(S)/N=C1/CN1  1.03  +0.47
C=C(C=O)C(CC)CCO>>C=C(C=O)C(C)CC.C=O  4.08  +0.80
CCC(=N)OCS>>C=O.CCC(=N)S  3.11  +1.01
C=NOC(C)(Cl)OCO>>C=NOC(C)(O)Cl.C=O  2.25  +0.49
C=C(C=O)C(CC)CCO>>C=C1OCCC1CC.C=O  4.57  +0.79